Easiest reactions found, calculated (gas phase, electronic energies; machine-learned potential, ±2 kJ/mol)

reactant: BN1CC(=C)C(=C)O1
product: C=C1CN2[BH2-][O+]2C1=C
reaction energy: 94 kJ/mol
barrier: 112 kJ/mol

reactant: BN1CC(=C)C(=C)O1
product: C=C1CNBOC1=C
reaction energy: -329 kJ/mol
barrier: 286 kJ/mol

reactant: BN1CC(=C)C(=C)O1
product: CC1=C2CBN(C1)O2
reaction energy: 208 kJ/mol
barrier: 377 kJ/mol